Easiest reactions found, calculated (electronic energies, gas phase; reactants and products apart; closed-shell steps only; ±2 kJ/mol)

reactant: COCC(F)(F)F.[SiH4]
product: C.FC(F)(F)CO[SiH3]
reaction energy: -178 kJ/mol
barrier: 283 kJ/mol

reactant: COCC(F)(F)F.[SiH4]
product: CC(F)(F)F.CO[SiH3]
reaction energy: -178 kJ/mol
barrier: 292 kJ/mol

reactant: COCC(F)(F)F.[SiH4]
product: COC([SiH3])C(F)(F)F.[H][H]
reaction energy: 38 kJ/mol
barrier: 302 kJ/mol

reactant: COCC(F)(F)F.[SiH4]
product: COCC(F)F.F[SiH3]
reaction energy: -158 kJ/mol
barrier: 339 kJ/mol

reactant: COCC(F)(F)F.[SiH4]
product: FC(F)(F)COC[SiH3].[H][H]
reaction energy: 36 kJ/mol
barrier: 358 kJ/mol